Lowest calculated barriers found (electronic energies, gas phase; ±0.6 kcal/mol)

CP(C)c1ccc[nH]1

| product | barrier (kcal/mol) | reaction energy (kcal/mol) | kind |
|---|---|---|---|
| CP(C)C1C=CC=N1 | 48.9 | 14.8 | [1,5] hydrogen shift |
| CP(C)C1=NCC=C1 | 49.9 | 15.5 | [1,5] hydrogen shift |
| CP1CC12C=CCN2 | 79.0 | 32.8 |  |
| CP(C)C1=CC=[C-][NH2+]1 | 90.0 | 74.8 | [1,2] hydrogen shift |
| CP(C)C=C=CC=N | 100.2 | 43.3 |  |

---

COc1ccc(C(C)(C)C)[nH]1

| product | barrier (kcal/mol) | reaction energy (kcal/mol) | kind |
|---|---|---|---|
| COC1C=CC(C(C)(C)C)=N1 | 53.1 | 13.7 | [1,5] hydrogen shift |
| CC(C)(C)[C@H]1C=C[C@]2(CO2)N1 | 88.0 | 24.2 |  |

---

CSc1ccc[nH]1

| product | barrier (kcal/mol) | reaction energy (kcal/mol) | kind |
|---|---|---|---|
| CSC1=NCC=C1 | 50.0 | 9.8 | [1,5] hydrogen shift |
| CSC1C=CC=N1 | 52.5 | 16.8 | [1,5] hydrogen shift |
| C[SH+]c1ccc[n-]1 | 57.5 | 45.4 | [1,3] hydrogen shift |
| C[SH+][c-]1cccn1 | 57.5 | 45.4 | [1,3] hydrogen shift |
| C1=CC2(CS2)NC1 | 80.4 | 21.4 |  |

---

C=Cc1ccc(O)[nH]1

| product | barrier (kcal/mol) | reaction energy (kcal/mol) | kind |
|---|---|---|---|
| C=CC1C=CC(O)=N1 | 47.3 | 7.8 | [1,5] hydrogen shift |
| C/C=C1/C=CC(O)=N1 | 49.3 | -3.5 | hydrogen shift |
| C=CC1=NC(O)C=C1 | 53.6 | 15.6 | [1,5] hydrogen shift |
| C=CC1=CC=C([O-])[NH2+]1 | 62.5 | 25.0 | [1,3] hydrogen shift |
| C=CC1=CCC(=O)N1 | 65.6 | -8.0 | [1,3] hydrogen shift |
| C=Cc1ccc([OH2+])[n-]1 | 71.1 | 64.3 | [1,3] hydrogen shift |
| C=C=C1C=CC(O)N1 | 97.3 | 33.1 | [1,5] hydrogen shift |
| C=CC1C=CC(=O)N1 | 98.8 | -3.6 | [1,5] hydrogen shift |